Lowest calculated barriers found (gas phase, electronic energies; reactants and products apart; closed-shell steps only)

product, reaction energy, barrier (kJ/mol)

Reactions of C/C(=C/C/N=C(/O)Cl)NCP
C/C(=C/CN=C=O)NCP.Cl	-12 ± 3	106 ± 3  (loss of hydrogen chloride)
C/C(=C/CNC(=O)Cl)NCP	-80 ± 3	152 ± 3  ([1,3] hydrogen shift)
C=C/C(C)=N/CP.N=C(O)Cl	59 ± 3	175 ± 3


Reactions of COC=N.S=CC1=CC1
CO/C=N/SCC1=CC1	-38 ± 3	187 ± 3  (addition)
COCNC1(C=S)C=C1	-9 ± 3	204 ± 3  (addition)


Reactions of CNC(CO)CC[SiH3]
CCC(CO)N(C)[SiH3]	-42 ± 2	253 ± 2
CNC(C)CC[SiH2]O	-168 ± 2	291 ± 2
CN.O/C=C/CC[SiH3]	74 ± 2	313 ± 2  (loss of methylamine)
C=C(CC[SiH3])NC.O	25 ± 2	323 ± 2  (loss of water)
CNC1CC[SiH2]C1.O	-48 ± 2	380 ± 9  (loss of water)
C=O.CNCCC[SiH3]	89 ± 2	415 ± 2  (loss of formaldehyde)


Reactions of CC/C=C/ON.CCPON
CCC(CON)P(CC)ON	-105 ± 3	206 ± 4  (addition)


Reactions of C/C=C(\CO)N=N
C=O.CC=C=NN	132 ± 2	254 ± 2  (loss of formaldehyde)
C=CC(=C)N=N.O	64 ± 2	287 ± 2  (loss of water)
C=C=CC.N#N.O	-107 ± 2	298 ± 9
CCC1(N=N)CO1	56 ± 2	347 ± 2


Reactions of C#C[SiH2]N
C=C=[SiH]N	102 ± 1	243 ± 1  ([1,3] hydrogen shift)
C#C.N=[SiH2]	260 ± 1	337 ± 1  (loss of acetylene)
C#C[SiH]=N.[H][H]	235 ± 1	346 ± 1  (loss of hydrogen)
C=C1N[SiH2]1	107 ± 1	378 ± 1